[1,2] shift of a group, calculated (gas phase, electronic energies; closed-shell steps only; from a machine-learned potential)

(barrier, reaction energy; kJ/mol)
BrC1CSCS1>>Br[S+]1[CH-]CSC1  157 ± 2  102 ± 2
O[C@H]1NCNO[C@@H]1Cl>>[O-][NH+]1CNC(O)C1Cl  270 ± 9  76 ± 2
Cc1ccc(C2CSCS2)cc1>>[CH2-][S+]1CC(c2ccc(C)cc2)S1  284 ± 9  182 ± 4
FC(F)(F)C1CSCS1>>[CH2-][S+]1SCC1C(F)(F)F  290 ± 9  193 ± 3
C[Si](C)(C)C1CSCS1>>[CH2-][S+]1SCC1[Si](C)(C)C  292 ± 9  187 ± 3
C=CC1CSCS1>>C=CC1CS[S+]1[CH2-]  292 ± 9  184 ± 2